Lowest calculated barriers found (electronic energies, gas phase; reactants and products apart; machine-learned potential, ±3 kJ/mol)

reaction, barrier, reaction energy (kJ/mol)
O=C=CC=O.c1c[nH]cn1 -> O=C=C=CO.c1c[nH]cn1 | 82 | 73
O=C=CC=O.c1c[nH]cn1 -> O=C=CC(=O)C1N=CCN1 | 210 | -6
O=C=CC=O.c1c[nH]cn1 -> O=CC#COC1CN=CN1 | 220 | 151